Calculated relative energies of isomers, kcal/mol (gas phase, no zero-point energy; best shapes found; ±0.5 kcal/mol)

isomer,energy
C=CCC/C=[NH+]\O,0
C=CCC/C=N\[OH2+],20
[OH+]=NC1CCCC1,23